Lowest calculated barriers found (electronic energies, gas phase; reactants and products apart)

# C=C(F)C1=C2CN2O1.CCC#CF
  CCC1=C(F)CC(F)=C2ON3CC123   barrier 14.6 ± 1.0 kcal/mol, energy change -111.1 ± 0.9 kcal/mol  ([4+2] cycloaddition)

# Cl[C@@]12CN[C@@H](C1)OC2
  OCC1(Cl)CC=NC1   barrier 52.8 ± 0.6 kcal/mol, energy change -1.5 ± 0.6 kcal/mol
  O=CC1(Cl)CCNC1   barrier 59.2 ± 0.6 kcal/mol, energy change 0.0 ± 0.6 kcal/mol
  C=C1CNC(Cl)OC1   barrier 59.9 ± 0.6 kcal/mol, energy change +7.9 ± 0.6 kcal/mol
  O=C[C@@H]1CN[C@@H](Cl)C1   barrier 97.2 ± 2.1 kcal/mol, energy change -6.3 ± 0.6 kcal/mol
  Cl[C@H]1N[C@H]2C[C@@H]1CO2   barrier 100.0 ± 2.1 kcal/mol, energy change -3.1 ± 0.6 kcal/mol
  C=N[C@H]1C[C@H](Cl)CO1   barrier 114.8 ± 0.7 kcal/mol, energy change +9.3 ± 0.6 kcal/mol

# C[C@@H]1N=CO[C@]1(C)O
  CC(=O)C(C)NC=O   barrier 35.8 ± 0.6 kcal/mol, energy change -8.8 ± 0.6 kcal/mol
  CC(=O)C(C)/N=C\O   barrier 46.2 ± 0.6 kcal/mol, energy change +4.9 ± 0.6 kcal/mol
  C/C(=N/C=O)C(C)O   barrier 59.6 ± 0.6 kcal/mol, energy change +10.1 ± 0.6 kcal/mol
  C=C(O)C(C)NC=O   barrier 70.5 ± 0.6 kcal/mol, energy change +4.2 ± 0.6 kcal/mol
  C/C(O)=C(/C)NC=O   barrier 74.4 ± 0.6 kcal/mol, energy change +4.2 ± 0.6 kcal/mol
  CC/N=C\OC(C)=O   barrier 85.1 ± 0.6 kcal/mol, energy change +3.1 ± 0.6 kcal/mol
  C.CC1N=COC1=O   barrier 85.9 ± 0.6 kcal/mol, energy change +3.2 ± 0.6 kcal/mol  (loss of methane)